Calculated reaction path (gas phase, electronic energies; ±0.6 kcal/mol)

CO/C(=C\P)N=C(C)C → C=C(C)N=C=CP.CO (loss of methanol)

21
reactant, positions in Å
C 1.274 0.529 -2.401
O 0.429 -0.518 -1.927
C 0.315 -0.677 -0.588
C -0.109 -1.847 -0.079
P -0.395 -3.296 -1.125
N 0.739 0.412 0.178
C -0.051 1.005 0.988
C 0.506 2.114 1.829
C -1.512 0.710 1.185
H 1.272 0.425 -3.481
H 0.890 1.508 -2.124
H 2.286 0.419 -2.017
H -0.230 -1.896 0.994
H -0.151 -4.268 -0.129
H -1.799 -3.402 -0.964
H 0.329 1.907 2.885
H 1.572 2.223 1.653
H -0.003 3.050 1.596
H -2.065 1.649 1.227
H -1.663 0.207 2.140
H -1.911 0.077 0.400

21
transition state, 55.1 kcal/mol above the reactant
C 0.715 0.404 -1.854
O -0.382 -0.190 -1.112
C 0.101 -0.874 0.185
C 0.359 -2.183 0.007
P 0.143 -3.049 -1.558
N 0.311 -0.028 1.177
C -0.430 1.095 1.266
C 0.200 2.201 2.060
C -1.659 1.276 0.654
H 0.425 0.401 -2.899
H 0.883 1.415 -1.489
H 1.592 -0.212 -1.691
H 0.743 -2.682 0.886
H 1.438 -3.612 -1.671
H -0.406 -4.250 -1.053
H 0.213 1.908 3.110
H 1.234 2.354 1.754
H -0.359 3.129 1.966
H -0.953 0.592 -0.690
H -2.164 2.225 0.742
H -2.286 0.412 0.454

21
product, 24.4 kcal/mol relative to the reactant
C 0.954 0.077 -2.751
O -0.308 0.509 -2.274
C 0.578 -0.678 0.896
C 0.787 -1.974 0.950
P 0.301 -3.013 -0.461
N 0.464 0.533 0.810
C -0.725 1.240 1.164
C -0.478 2.371 2.105
C -1.897 0.929 0.609
H 1.510 0.893 -3.217
H 1.562 -0.355 -1.953
H 0.770 -0.692 -3.495
H 1.236 -2.377 1.847
H 1.483 -3.785 -0.531
H -0.388 -4.007 0.270
H -0.083 2.002 3.051
H 0.263 3.053 1.687
H -1.399 2.916 2.296
H -0.157 1.057 -1.503
H -2.773 1.516 0.840
H -1.984 0.117 -0.097

Bond lengths, start to saddle to product (Å; atoms in order): O2–C3 1.35, 1.54, 3.50; C9–H19 1.09, 1.66, 2.74; O2–H19 4.57, 1.06, 0.96